Calculated reactions, lowest barriers found (gas phase, no zero-point energy; products apart; closed-shell steps only; ±2 kJ/mol)

**O=C1CC(Cl)C(=O)S1**

| product | barrier (kJ/mol) | reaction energy (kJ/mol) | kind |
|---|---|---|---|
| Cl.O=C1C=CC(=O)S1 | 254 | 50 | loss of hydrogen chloride |
| O=C=CC(Cl)C(=O)S | 258 | 122 |  |
| O=C1CC(Cl)C(=S)O1 | 263 | 33 | [1,3] shift of a group |
| O=C=C(Cl)CC(=O)S | 280 | 144 |  |
| O=C1OC(=S)CC1Cl | 287 | 39 | [1,3] shift of a group |
| O=C1SC(O)=CC1Cl | 308 | 70 | [1,3] hydrogen shift |
| O=C1CC(Cl)=C(O)S1 | 315 | 54 | [1,3] hydrogen shift |